Partners for C#CC/C=C/N(C)C: lowest computed barriers found (gas phase, no zero-point energy; relative to separate molecules; ±3 kJ/mol)

- hydrogen chloride → C#CCCC(Cl)N(C)C (barrier 17 kJ/mol, reaction energy -89 kJ/mol)
- nitrone → CN(C)/C=C/CC1=CCN(C)O1 (barrier 58 kJ/mol, reaction energy -201 kJ/mol)
- hydrogen fluoride → C#CCCC(F)N(C)C (barrier 94 kJ/mol, reaction energy -70 kJ/mol)
- silane → C=C([SiH3])C/C=C/N(C)C (barrier 219 kJ/mol, reaction energy -179 kJ/mol)
- methyl vinyl ether → C#C/C=C\[C@@H]([C@H](C)OC)N(C)C (barrier 155 kJ/mol, reaction energy -81 kJ/mol)
- water → C#CCCC(O)N(C)C (barrier 158 kJ/mol, reaction energy -57 kJ/mol)
- furan → CN(C)/C=C/CC1=C[C@@H]2C=C[C@H]1O2 (barrier 121 kJ/mol, reaction energy -56 kJ/mol)